Calculated reaction path (gas phase, no zero-point energy; ±0.03 eV)

O=C1COC(=O)C1Cl → O=C=C(Cl)C(=O)CO

11
reactant, positions in Å
O -1.068 1.461 1.359
C -0.444 0.769 0.609
C 1.065 0.609 0.579
O 1.320 -0.575 -0.182
C 0.190 -1.097 -0.730
O 0.175 -2.128 -1.319
C -0.970 -0.139 -0.486
Cl -2.486 -0.928 -0.123
H 1.467 0.490 1.582
H 1.534 1.465 0.093
H -1.095 0.460 -1.391

11
transition state, 2.93 eV above the reactant
O 1.955 0.748 -1.015
C 0.984 0.362 -0.425
C 0.330 0.995 0.801
O -0.628 -0.008 1.201
C -1.175 -0.584 -0.270
O -2.313 -0.740 -0.446
C 0.163 -0.848 -0.700
Cl 0.471 -1.798 -2.092
H -0.193 1.913 0.539
H 1.039 1.172 1.604
H 0.084 -0.967 0.748

11
product, 1.00 eV relative to the reactant
O 1.943 0.625 -1.050
C 0.901 0.310 -0.521
C 0.496 0.916 0.809
O -0.697 0.344 1.318
C -1.206 -1.020 -0.623
O -2.236 -1.447 -0.330
C -0.029 -0.637 -1.126
Cl 0.364 -1.331 -2.656
H 0.319 1.979 0.646
H 1.335 0.814 1.496
H -0.472 -0.309 1.981

Changing bonds at start, saddle and product (Å; atoms numbered as listed): O4–C5 1.36, 1.67, 2.43; C7–H11 1.09, 1.46, 3.16; O4–H11 2.89, 1.28, 0.96


C=C1OC(C)C(=S)C(=O)C1=O → C=C1O[C@@H](C)[C@]2(SC2=O)C1=O

17
reactant, positions in Å
C -1.501 -0.931 2.042
C -0.721 -0.214 1.234
O -0.925 -0.162 -0.122
C 0.250 -0.389 -0.910
C -0.196 -0.434 -2.353
C 1.288 0.686 -0.640
S 2.593 0.944 -1.552
C 1.074 1.470 0.635
O 1.445 2.602 0.799
C 0.345 0.691 1.740
O 0.646 0.823 2.901
H -2.287 -1.553 1.644
H -1.349 -0.861 3.108
H 0.683 -1.353 -0.617
H -0.651 0.517 -2.625
H -0.927 -1.228 -2.480
H 0.658 -0.617 -2.999

17
transition state, 1.41 eV above the reactant
C -1.315 -1.015 2.224
C -0.589 -0.467 1.248
O -0.964 -0.426 -0.055
C 0.175 -0.418 -0.936
C -0.325 -0.115 -2.325
C 1.201 0.595 -0.459
S 2.870 0.487 -0.692
C 0.743 1.778 0.078
O 0.488 2.854 0.413
C 0.650 0.287 1.510
O 1.362 0.395 2.439
H -2.247 -1.515 2.011
H -0.963 -0.937 3.240
H 0.673 -1.389 -0.894
H -0.817 0.857 -2.344
H -1.036 -0.877 -2.636
H 0.516 -0.104 -3.015

17
product, -0.43 eV relative to the reactant
C -1.302 -1.210 2.315
C -0.620 -0.711 1.286
O -1.015 -0.785 -0.020
C 0.083 -0.464 -0.897
C -0.456 0.184 -2.143
C 0.991 0.403 -0.041
S 2.753 0.730 -0.503
C 1.354 1.778 -0.395
O 0.974 2.891 -0.541
C 0.657 0.041 1.387
O 1.293 0.301 2.373
H -2.226 -1.749 2.176
H -0.910 -1.051 3.307
H 0.610 -1.392 -1.135
H -0.989 1.100 -1.895
H -1.136 -0.498 -2.647
H 0.363 0.420 -2.820

Bond lengths, start to saddle to product (Å; atoms in order): C8–C10 1.54, 2.07, 2.58; C6–C10 2.56, 2.07, 1.51; S7–C8 2.71, 2.60, 1.75